Calculated barriers (electronic energies, gas phase; relative to separate molecules; ±0.7 kcal/mol)

Start: C1=CCCC1.CBC

| product | barrier (kcal/mol) | kind |
|---|---|---|
| CB(C)C1CCCC1 | 1 | addition |
| CB[C@@H]1CCC[C@@H]1C | 20 |  |
| CB(C)C1C=CCC1.[H][H] | 29 |  |
| CB(C)C1CC=CC1.[H][H] | 29 |  |

* * *

Start: CBC.CC(=O)CC1C=CCC1

| product | barrier (kcal/mol) | kind |
|---|---|---|
| CB(C)[C@@H]1CCC[C@H]1CC(C)=O | 4 | addition |
| CB(C)[C@@H]1CCC[C@@H]1CC(C)=O | 58 |  |

* * *

Start: CBC.FC(F)C1C=CCC1

| product | barrier (kcal/mol) | kind |
|---|---|---|
| CB(C)[C@@H]1CCC[C@H]1C(F)F | 2 | addition |
| CB[C@@H]1[C@@H](C(F)F)CC[C@@H]1C | 19 |  |
| CB[C@@H]1CC[C@@H](C(F)F)[C@@H]1C | 23 |  |
| CB(C)C1=CCCC1C(F)F.[H][H] | 25 |  |

* * *

Start: CBC.CS(=O)(=O)C1C=CCC1

| product | barrier (kcal/mol) | kind |
|---|---|---|
| CB(C)[C@@H]1CCC[C@H]1S(C)(=O)=O | 2 | addition |

* * *

Start: BrC1C=CCC1.CCO

| product | barrier (kcal/mol) | kind |
|---|---|---|
| CCO[C@@H]1CC[C@H](Br)C1 | 53 | addition |
| CC[C@@H]1CC[C@H](Br)[C@@H]1O | 83 |  |

* * *

Start: CCO.CSC1C=CCC1

| product | barrier (kcal/mol) | kind |
|---|---|---|
| CCO[C@@H]1CCC[C@H]1SC | 53 | addition |
| CCO[C@@H]1CC[C@H](SC)C1 | 53 | addition |
| CCO[C@@H]1CCC[C@@H]1SC | 54 | addition |
| CS[C@@H]1CC[C@H]([C@H](C)O)C1 | 87 | addition |